Isomers by computed energy, eV (gas phase, electronic energies; best shapes found; ±0.02 eV)

C[C@@H](Br)[C@@H]1C[Si@H](O)N1  0.00
C[SiH2]O/N=C/C(C)Br  2.54
C[C@@H](Br)[C@@H]1C[SiH2]ON1  2.59
C/C(Br)=C/C[SiH2]ON  2.99

---

CN/C(C)=C(/O)C(C)=O  0.00
C/N=C(\C)C(O)C(C)=O  0.02
C=C(O)C(O)/C(C)=N/C  0.58